Calculated reaction energies (electronic energies, gas phase; relative to separate molecules; ±0.4 kcal/mol)

C=[C:2]=[CH:1]CC(C)=O.CC[OH:3] → C=[C:2]([CH2:1]CC(C)=O)[O:3]CC (addition): broken O3–H4; formed C1–H4, C2–O3; energy change -35.1 kcal/mol

C=[C:2]=[CH:1]CC(C)=O.CC[OH:3] → C=[CH:2][CH:1](CC(C)=O)[O:3]CC (addition): broken O3–H4; formed C1–O3, C2–H4; energy change -28.5 kcal/mol